Calculated reactions, lowest barriers found (gas phase, electronic energies; products apart; closed-shell steps only)

reactant: [BH3-][O+](C)Cc1ccc([N+](=O)[O-])cc1
product: [BH3-][O+](C)Cc1ccc(ON=O)cc1
barrier: 66 ± 1 kcal/mol
reaction energy: +2 ± 1 kcal/mol

reactant: [BH3-][O+](C)Cc1ccc([N+](=O)[O-])cc1
product: [BH3-][O+](C)CC1=CC2O[N+]([O-])=C2C=C1
barrier: 67 ± 1 kcal/mol
reaction energy: +55 ± 1 kcal/mol

* * *

reactant: C[C@@H]1OC(=O)N[C@@H](C)O1
product: C[C@@H]1OC(O)=N[C@@H](C)O1
barrier: 46 ± 1 kcal/mol
reaction energy: +10 ± 1 kcal/mol

reactant: C[C@@H]1OC(=O)N[C@@H](C)O1
product: C=COC(C)OC(=N)O
barrier: 72 ± 1 kcal/mol
reaction energy: +29 ± 1 kcal/mol

reactant: C[C@@H]1OC(=O)N[C@@H](C)O1
product: C[C@H](O)O[C@H](C)N=C=O
barrier: 72 ± 1 kcal/mol
reaction energy: +11 ± 1 kcal/mol

reactant: C[C@@H]1OC(=O)N[C@@H](C)O1
product: CC(=O)OC(C)NC=O
barrier: 73 ± 1 kcal/mol
reaction energy: -5 ± 1 kcal/mol

* * *

reactant: O=C[C@@]1(F)O[C@@H](O)S1
product: O=CO[C@@]1(F)S[C@H]1O
barrier: 23 ± 1 kcal/mol
reaction energy: -6 ± 1 kcal/mol

reactant: O=C[C@@]1(F)O[C@@H](O)S1
product: O=CC(=O)F.OC=S
barrier: 30 ± 1 kcal/mol
reaction energy: -3 ± 1 kcal/mol

reactant: O=C[C@@]1(F)O[C@@H](O)S1
product: O=CSC(O)(F)C=O
barrier: 48 ± 1 kcal/mol
reaction energy: -12 ± 1 kcal/mol

* * *

reactant: CO[C@@]1(N=O)O[C@H]1N
product: COC(=O)C(N)N=O
barrier: 16 ± 2 kcal/mol
reaction energy: -36 ± 1 kcal/mol

reactant: CO[C@@]1(N=O)O[C@H]1N
product: COC#[N+][O-].NC=O
barrier: 29 ± 1 kcal/mol
reaction energy: +3 ± 1 kcal/mol

reactant: CO[C@@]1(N=O)O[C@H]1N
product: COC1=[N+]([O-])C(N)O1
barrier: 30 ± 1 kcal/mol
reaction energy: -4 ± 1 kcal/mol

reactant: CO[C@@]1(N=O)O[C@H]1N
product: COC(O)(C=N)N=O
barrier: 61 ± 1 kcal/mol
reaction energy: -13 ± 1 kcal/mol